Calculated reactions, lowest barriers found (electronic energies, gas phase; products apart)

# NCC(P)=S

| product | barrier (eV) | reaction energy (eV) |
|---|---|---|
| NCC(=P)S | 1.56 ± 0.02 | -0.07 ± 0.02 |
| NCC1PS1 | 1.82 ± 0.09 | -0.72 ± 0.02 |
| PC1(S)CN1 | 2.07 ± 0.02 | 0.64 ± 0.02 |
| N/C=C(\P)S | 2.30 ± 0.02 | -0.19 ± 0.02 |

# CC[C@@H](NC)[C@H](F)S

| product | barrier (eV) | reaction energy (eV) |
|---|---|---|
| CCC(C=S)NC.F | 2.04 ± 0.02 | 0.48 ± 0.02 |
| CCC([NH2+]C)[C-](F)S | 2.68 ± 0.02 | 2.60 ± 0.02 |
| CC/C(=C\S)NC.F | 2.70 ± 0.02 | 0.24 ± 0.02 |
| CC[C@@H](N)[C@H](F)SC | 2.87 ± 0.02 | -0.31 ± 0.02 |
| CC/C(=C/F)NC.S | 3.26 ± 0.02 | 0.75 ± 0.02 |
| CCCNC.FC=S | 3.29 ± 0.03 | 0.97 ± 0.02 |
| CC[C-]([NH2+]C)C(F)S | 3.38 ± 0.02 | 2.07 ± 0.02 |